[R]C1C=CCC1 with methanol (addition): computed barriers for 5 substituents R (electronic energies, gas phase; relative to separate molecules; lowest routes found; machine-learned potential, ±0.5 kcal/mol)

R = oxiranyl: C1=C[C@H]([C@H]2CO2)CC1.CO → CO[C@H]1CC[C@@H]([C@H]2CO2)C1

| R | barrier (kcal/mol) | reaction energy (kcal/mol) |
|---|---|---|
| difluoromethyl | 50 | -17 |
| methyl | 51 | -16 |
| H | 52 | -16 |
| oxiranyl | 52 | -16 |
| chloro | 53 | -15 |